Isomers, calculated energies in kJ/mol (gas phase, electronic energies; best shapes found; machine-learned potential)

C[C@@H]1CCC(=N)[C@@]1(C)O < CC[C@@H](C)[C@](C)(O)C#N < CCCCC(=N)C(C)=O
0, 20 ± 3, 28 ± 3

CC[C@]1(C=O)OC[C@H](C)O1 < C/C=C/OC(OC)C(C)=O < C=C1O[C@@H](C)CO[C@H]1OC < C=CCOC(OC)C(C)=O < CO/C=C(\C)OC(C)C=O < C=C(C=O)OC(C)COC < C=CCOC(OC)C(=C)O < C#C[C@H](OC)OC[C@H](C)O
0, 71 ± 2, 75 ± 2, 91 ± 2, 103 ± 2, 104 ± 2, 139 ± 2, 195 ± 2

CCC[C@@H]1OC=C[C@@]1(S)Cl < CCC[C@@H]1O[C@H]2C[C@]1(Cl)S2 < CCC[C@H](O)[C@]1(Cl)C=CS1 < C=COC(CCC)C(=S)Cl
0, 27 ± 3, 44 ± 3, 57 ± 3

N=CN=C=C/C=C/BN < NB/C=C/C#C/N=C/N < N=CNC#C/C=C/BN < N=CN=C=C=CCBN < N=[C-][NH+]=C=C=CCBN
0, 15 ± 3, 27 ± 3, 65 ± 3, 256 ± 9

CCC(=O)/N=C1/C=C[C@H]2C[C@@H]12 < CCC(=O)/N=C1/[C@@H]2C=C[C@H]1C2 < CC/C(O)=N/[C@]12[C@@H]3[C@H]1C=C[C@@H]32 < CCC1=N[C@]23[C@@H]4[C@H](O1)[C@H]2C[C@@H]43
0, 97 ± 3, 167 ± 3, 237 ± 3

C[C@@H]1CO[C@H](C)[C@H](S)O1 < CCOCC(C)OC=S < C[C@H](C=S)OC[C@@H](C)O
0, 32 ± 3, 43 ± 3

C/C(=C/[O-])[N+]#CC(C)N < C=C/C=N\C(C)=C/ON < CC=C=N/C(C)=C\ON < C=CC1=NC1(C)CON
0, 114 ± 3, 142 ± 3, 176 ± 3

CSP1CCCC(C)=C1Br < C=CC/C(C)=C(/Br)PSC < CS[PH2]1CC=CC(C)=C1Br
0, 115 ± 3, 222 ± 3

CCC(Br)(CC(N)=O)OC < CCC(O)(Br)CC(=N)OC < CCC(Br)(CC(=N)O)OC
0, 41 ± 3, 49 ± 3

OCC1=CCOP1 < C=C1POCC1O < C=C=CCOPO < C1CC2(CO2)PO1 < OC[C@@H]1[C@H]2COP12 < O=CCC(=P)CO
0, 7 ± 2, 33 ± 2, 51 ± 2, 58 ± 2, 72 ± 2